Isomers by computed energy, kcal/mol (gas phase, no zero-point energy; best shapes found; ±0.6 kcal/mol)

C=CCC(=C=O)SN=C < C=NSC(=C=O)C1CC1 < C=CCOC#CSN=C
0.0, 4.6, 42.7